Computed reactions and their energies (gas phase, no zero-point energy; from a machine-learned potential, ±3 kJ/mol)

Reactant: CC1=C(Cl)C1C=C(O)O
Product: CC(/C=C\C(=O)O)=C\Cl
Reaction energy: -221 kJ/mol

Reactant: CC1=C(Cl)C1C=C(O)O
Product: C/C=C(Cl)/C=C/C(=O)O
Reaction energy: -255 kJ/mol

Reactant: CC1=C(Cl)C1C=C(O)O
Product: C[C@@]12[C@H]([C@@H]1Cl)[C@@H]2C(=O)O
Reaction energy: -106 kJ/mol

Reactant: CC1=C(Cl)C1C=C(O)O
Product: CC1=C(Cl)C1CC(=O)O
Reaction energy: -104 kJ/mol

Reactant: CC1=C(Cl)C1C=C(O)O
Product: C=C=C(Cl)/C=C/C(O)O
Reaction energy: -55 kJ/mol